Computed reactions, easiest found (gas phase, electronic energies; products apart; closed-shell steps only; from a machine-learned potential, ±0.5 kcal/mol)

Reactions of O=C=NC1=NCC1CO
* C=N/C(=C/CO)N=C=O, barrier 37 kcal/mol, ΔE = +1 kcal/mol
* C=O.O=C=NC1=CCN1, barrier 44 kcal/mol, ΔE = +32 kcal/mol
* O=CN=C=NC/C=C\O, barrier 53 kcal/mol, ΔE = +8 kcal/mol
* O=CN=C=NC/C=C/O, barrier 57 kcal/mol, ΔE = +8 kcal/mol
* C=C1CN=C1N=C=O.O, barrier 70 kcal/mol, ΔE = +13 kcal/mol
* O=C/N=C1\N=CC1CO, barrier 90 kcal/mol, ΔE = +20 kcal/mol

Reactions of C=NNCCCO
* C1CNNCOC1, barrier 55 kcal/mol, ΔE = -4 kcal/mol
* C/N=N/CCCO, barrier 65 kcal/mol, ΔE = -1 kcal/mol
* C=CCNN=C.O, barrier 71 kcal/mol, ΔE = +13 kcal/mol
* C=NNCC.C=O, barrier 94 kcal/mol, ΔE = +19 kcal/mol

Reactions of CCC/N=C(\Cl)Br
* CC/C=N\[C]Br.Cl, barrier 58 kcal/mol, ΔE = +43 kcal/mol
* C=C.C=NC(Cl)Br, barrier 61 kcal/mol, ΔE = +35 kcal/mol
* BrC1=NCCC1.Cl, barrier 68 kcal/mol, ΔE = -3 kcal/mol
* C=CC.N=C(Cl)Br, barrier 77 kcal/mol, ΔE = +21 kcal/mol